Calculated reaction path (electronic energies, gas phase; ±3 kJ/mol)

C=C1C=COPC1=C=O → O=C1CC2=C1POC=C2 (ring closure (ring of 4))

Start (Å)
C 0.9 1.4 -1.1
C 0.3 0.5 -0.4
C -1.2 0.4 -0.4
C -1.9 -0.5 0.4
O -1.3 -1.5 1.2
P 0.2 -2.0 0.9
C 1.0 -0.4 0.5
C 2.1 -0.0 1.2
O 3.0 0.3 1.8
H 1.9 1.6 -1.2
H 0.3 2.1 -1.8
H -1.8 1.0 -1.0
H -3.0 -0.5 0.4
H 0.0 -2.4 -0.4

Saddle point (Å), 130 kJ/mol above the start
C 1.1 1.4 -0.8
C 0.2 0.4 -0.4
C -1.2 0.3 -0.5
C -1.9 -0.6 0.3
O -1.3 -1.5 1.1
P 0.2 -2.1 1.0
C 0.9 -0.5 0.4
C 1.9 0.4 0.8
O 2.7 0.8 1.6
H 2.0 1.1 -1.4
H 0.7 2.4 -0.9
H -1.8 1.0 -1.1
H -3.0 -0.6 0.4
H 0.0 -2.6 -0.3

Product (Å), 30 kJ/mol from the start
C 1.2 1.5 -0.4
C 0.1 0.4 -0.3
C -1.3 0.2 -0.6
C -2.0 -0.7 0.1
O -1.5 -1.5 1.1
P 0.1 -1.9 1.2
C 0.8 -0.4 0.5
C 2.0 0.5 0.5
O 3.1 0.6 1.0
H 1.6 1.6 -1.4
H 0.9 2.5 0.0
H -1.8 0.8 -1.4
H -3.0 -0.9 -0.1
H 0.2 -2.7 -0.0

Changing bonds at start, saddle and product (Å; atoms numbered as listed): C1–C8 3.00, 2.07, 1.56


CC1(C#N)CCC=N1 → C#N.CC1=NC=CC1 (loss of hydrogen cyanide)

Start (Å)
C -1.2 -0.5 -1.5
C -0.3 0.2 -0.5
C -0.4 1.7 -0.6
N -0.6 2.8 -0.7
C -0.5 -0.2 0.9
C 1.0 -0.2 1.5
C 1.8 -0.3 0.2
N 1.1 -0.1 -0.9
H -2.2 -0.3 -1.3
H -1.0 -0.2 -2.5
H -1.0 -1.6 -1.4
H -1.2 0.4 1.5
H -0.8 -1.3 0.9
H 1.2 -1.0 2.2
H 1.2 0.8 2.0
H 2.8 -0.5 0.2

Saddle point (Å), 243 kJ/mol above the start
C -1.3 -0.2 -1.5
C -0.2 -0.1 -0.5
C -0.1 1.6 -0.0
N -0.5 2.7 -0.4
C -0.4 -0.6 0.9
C 1.0 -0.3 1.4
C 1.8 -0.5 0.3
N 1.1 -0.4 -0.8
H -2.2 0.2 -1.2
H -0.9 0.3 -2.4
H -1.4 -1.3 -1.8
H -1.2 -0.1 1.5
H -0.6 -1.7 0.9
H 1.3 -0.3 2.5
H 0.7 1.1 0.9
H 2.8 -0.6 0.3

Product (Å), 75 kJ/mol from the start
C -1.1 -0.5 -1.6
C -0.1 -0.6 -0.5
C 0.1 2.6 -0.2
N -0.9 2.8 0.3
C -0.5 -0.8 0.9
C 0.8 -0.7 1.6
C 1.7 -0.5 0.6
N 1.1 -0.4 -0.6
H -1.8 0.4 -1.4
H -0.6 -0.3 -2.5
H -1.7 -1.4 -1.7
H -1.2 -0.0 1.3
H -1.0 -1.7 1.1
H 1.0 -0.9 2.7
H 1.0 2.3 -0.7
H 2.8 -0.4 0.7

Bond lengths, start to saddle to product (Å; atoms in order): C2–C3 1.48, 1.85, 3.14; C6–H15 1.09, 1.51, 3.77; C3–H15 3.21, 1.29, 1.07